Loss of water, calculated barrier and reaction energy (electronic energies, gas phase; products apart; closed-shell steps only; from a machine-learned potential)

barrier, reaction energy in eV
NN/C(O)=C1/OCNC1(O)S → NN/C(O)=C1/OCNC1=S.O: 1.54 ± 0.03, -0.48 ± 0.03
COC(=N)C(O)(S)CC=O → COC(=N)C(=S)CC=O.O: 1.57 ± 0.03, 0.61 ± 0.03
CC(C)=C(O)NO → CC(C)=C=NO.O: 2.94 ± 0.02, 0.81 ± 0.02
C=C([C@H](C)O)[C@@H](C)O → C=CC(=C)C(C)O.O: 3.01 ± 0.01, 0.54 ± 0.01
C=C/N=N/[C@@H](C)[C@@H](C)O → C=C/N=N/C(C)C=C.O: 3.23 ± 0.03, 0.73 ± 0.03
C/C=C(/C)[C@@H](O)[C@H](C)O → C/C=C(C)\C=C(\C)O.O: 3.28 ± 0.02, 0.14 ± 0.02